Substitution at carbon, calculated (electronic energies, gas phase; relative to the pair in contact; products in contact; closed-shell steps only; from a machine-learned potential, ±3 kJ/mol)

barrier, reaction energy in kJ/mol
C=[N+]([O-])[O-].CSC(=O)CS | CC[N+](=O)[O-].O=C([S-])CS | 248 | -113
C=[N+]([O-])[O-].CSC(=O)CS | C=[N+]([O-])OC.O=C([S-])CS | 262 | 31
C=[N+]([O-])[O-].O=C(Cl)CC(F)F | C=[N+]([O-])OC(=O)CC(F)F.[Cl-] | 7 | -82
C=[N+]([O-])[O-].CS/C=C\C#N | CC[N+](=O)[O-].N#C/C=C\[S-] | 120 | -96